Isomers, calculated energies in eV (gas phase, electronic energies; best shapes found; ±0.03 eV)

BN=C(C)CC  0.00
C[BH2-][N+]#CCC  0.71
CCC1=[NH+][BH-]1C  1.09

N=C(F)CCC(=O)O  0.00
O=C1CCC1(F)NO  3.09
ON1[C@]2(F)CC[C@]12O  4.02

C=C1OC2CP1C(=O)S2  0.00
C=C1OC=CP1C(=O)S  0.67
C#CP1CC(O)SC1=O  0.95

C=NC(=O)C(C)(CN)SN  0.00
C=C(CN/C(O)=N/C)SN  0.20
C/N=C(/O)C(C)(C=N)SN  0.25
C=N[C@@]1(O)NC[C@]1(C)SN  0.65